Hydrogen transfer between molecules, calculated (gas phase, electronic energies; relative to separate molecules; products in contact; from a machine-learned potential)

barrier, reaction energy in kJ/mol
C[C@H]1C(=N)[C@@H]1S.S=C1N=C=CO1 → C[C@H]1C(=N)[C@@H]1[S-].S=C1N=CC=[O+]1: 3 ± 9, -176 ± 9
CN1C=CCC1.O=C(Cl)NO → C[N+]1=CCCC1.[O-]/C(Cl)=N\O: 49 ± 3, -5 ± 3
C=C(N)N.CN(C)CS → CC(N)=[NH2+].CN(C)C[S-]: 54 ± 3, -41 ± 3
C#CN(O)C=S.N#CN1NC(=O)S1 → C=C=[N+](O)C=S.N#CN1N=C([O-])S1: 123 ± 4, 109 ± 4
C=C1ONC1=C=S.CC(S)SCO → C=C1ON/C1=C\[S-].CC(S)/[S+]=C\O: 161 ± 9, 86 ± 9
C=NC1=C(Br)C1.CNCNC=O → C=[N+]=C1CC1Br.CNC/N=C\[O-]: 164 ± 4, 147 ± 4